[3,3] sigmatropic shift, calculated (gas phase, no zero-point energy; closed-shell steps only; machine-learned potential)

(barrier, reaction energy; kcal/mol)
CC(C)=NCC(=O)N=O → C=NC(C)(C)ON=C=O: 32.9 ± 2.1, -9.8 ± 2.1
C=C[C@]1(C)C[C@@H]1C=O → CC1=CCOC=CC1: 25.2 ± 0.3, -3.5 ± 0.3
OC(=S)[C@H](F)[C@H]1N=CP1 → O/C(=C/F)SC1N=CP1: 50.3 ± 0.6, +16.1 ± 0.6
CC1=CC(=O)OC=CO1 → C[C@]1(C=C=O)O[C@H]1C=O: 37.9 ± 0.4, +22.7 ± 0.4
C=CN(C)C=C=N → C#CNC/C=N\C: 52.9 ± 0.5, +14.0 ± 0.5
C=NN(CBr)C1C=C1C(C)=O → CC(=O)C1(C/N=N\CBr)C=C1: 55.2 ± 0.8, +10.9 ± 0.8